Computed reactant, transition state and product (gas phase, no zero-point energy; from a machine-learned potential, ±3 kJ/mol)

CN[C@H]1N=C(Br)CC[C@H]1C → C=N.C[C@H]1C=N[C@H](Br)CC1

Start (Å)
C -0.1 -1.6 2.4
N -0.3 -1.2 1.0
C -0.3 0.2 0.8
N 1.0 0.8 1.1
C 1.7 1.1 0.2
Br 3.4 1.9 0.6
C 1.5 1.1 -1.3
C 0.3 0.2 -1.7
C -0.8 0.6 -0.6
C -2.1 -0.1 -1.0
H -0.1 -2.7 2.5
H -0.9 -1.2 3.0
H 0.9 -1.2 2.8
H 0.4 -1.6 0.4
H -1.0 0.6 1.5
H 2.4 0.6 -1.8
H 1.4 2.1 -1.7
H -0.1 0.4 -2.7
H 0.5 -0.8 -1.6
H -1.0 1.6 -0.7
H -2.0 -1.2 -1.1
H -2.9 0.1 -0.2
H -2.5 0.3 -1.9

Saddle point (Å), 238 kJ/mol above the start
C 0.6 -1.3 1.9
N -0.6 -0.9 1.3
C -0.7 0.6 0.8
N 0.4 1.3 1.2
C 1.5 0.8 0.6
Br 3.1 1.7 1.2
C 1.5 0.7 -0.9
C 0.3 -0.0 -1.4
C -1.0 0.5 -0.7
C -2.2 -0.3 -1.1
H 0.9 -2.3 1.8
H 0.9 -0.6 2.7
H 1.6 -0.3 1.0
H -0.9 -1.6 0.6
H -1.6 1.0 1.4
H 2.4 0.1 -1.2
H 1.6 1.7 -1.3
H 0.2 0.1 -2.5
H 0.4 -1.1 -1.2
H -1.1 1.5 -1.0
H -2.1 -1.3 -0.9
H -3.1 0.1 -0.5
H -2.5 -0.1 -2.1

Product (Å), 69 kJ/mol from the start
C -0.0 -2.0 2.3
N -0.2 -2.3 1.1
C -0.6 1.2 0.6
N 0.5 1.0 1.2
C 1.7 0.6 0.4
Br 3.3 1.4 1.1
C 1.6 0.8 -1.1
C 0.3 0.3 -1.6
C -0.9 1.0 -0.8
C -2.2 0.2 -1.0
H -0.1 -2.7 3.2
H 0.2 -1.0 2.6
H 1.8 -0.5 0.6
H -0.4 -3.3 1.0
H -1.4 1.5 1.2
H 2.4 0.4 -1.6
H 1.6 1.9 -1.2
H 0.2 0.4 -2.6
H 0.2 -0.8 -1.3
H -1.0 2.0 -1.3
H -2.1 -0.8 -0.5
H -3.0 0.7 -0.5
H -2.5 0.1 -2.0

Changing bonds at start, saddle and product (Å; atoms numbered as listed): C1–H13 1.09, 1.66, 2.95; N2–C3 1.44, 1.59, 3.56; C5–H13 3.62, 1.21, 1.09